Calculated reactions, lowest barriers found (gas phase, no zero-point energy; relative to separate molecules; products apart, ions in contact; machine-learned potential)

product, barrier, reaction energy (eV)

CN=C=C1[C@H]([SiH3])CN[C@@]1(C)O
CN=C=C(C(C)=O)C([SiH3])CN	1.79 ± 0.03	-0.10 ± 0.03
CN=C=CC([SiH3])C/N=C(/C)O	3.15 ± 0.04	0.22 ± 0.03
O[SiH]1CCCC1=C=S
O=[SiH]CCCC=C=S	2.22 ± 0.03	1.57 ± 0.03
O[Si]1=C(C=S)CCC1	2.33 ± 0.02	0.66 ± 0.02
[OH+]=[Si-]CCCC#CS	2.62 ± 0.03	2.27 ± 0.02
CCCC(=C=S)[SiH]=O	2.88 ± 0.02	1.34 ± 0.02
CCO[C@H](Br)[C@H](C)CF
Br.CCO/C=C(\C)CF	1.70 ± 0.03	0.97 ± 0.03
CCO[C@@H](C)[C@@H](Br)CF	2.90 ± 0.03	0.18 ± 0.03
CC(C=O)CF.CCBr	2.91 ± 0.03	0.45 ± 0.03
C=C.C[C@H](CF)[C@H](O)Br	3.01 ± 0.03	0.88 ± 0.03
C/C=C(/Br)OCC.CF	4.20 ± 0.09	1.30 ± 0.03
CC(=C=O)CF.CC(=S)SSN
CC(=S)SSNC(=O)C(C)CF	1.74 ± 0.04	-1.67 ± 0.04
C=C(SO/C=C(\C)CF)SSN	2.15 ± 0.04	0.33 ± 0.04
CC(S)(CC(=C=O)CF)SSN	2.70 ± 0.04	-0.73 ± 0.04
C[C@H]1CC[C@@H](Cl)S1
CC1CC[CH-][S+]1Cl	1.68 ± 0.02	1.15 ± 0.02
CC1CC=CS1.Cl	1.76 ± 0.02	0.74 ± 0.02
C=CCCC(S)Cl	3.14 ± 0.02	0.98 ± 0.02
C/C=C/CC(S)Cl	3.39 ± 0.09	0.85 ± 0.02
C/C=C\CC(S)Cl	3.46 ± 0.09	0.93 ± 0.02
CC1CC=C[SH+]1.[Cl-]	3.63 ± 0.02	1.97 ± 0.02
COC/N=C(/C)C(C)=O
CO/C=N/C(C)=C(/C)O	1.63 ± 0.03	-0.37 ± 0.03
C=NC(C)C(C)=O.C=O	2.11 ± 0.03	0.60 ± 0.03
CO/C=N/[C@]1(C)O[C@H]1C	2.33 ± 0.03	0.28 ± 0.03
CO/C=[NH+]/C(C)=C(/C)[O-]	2.79 ± 0.03	0.51 ± 0.03
COC/N=C1/CC1(C)O	2.83 ± 0.09	1.43 ± 0.03
C=C(NCOC)C(C)=O	2.91 ± 0.03	-0.13 ± 0.03
C=NCNC.COCC(=N)O
CNCNCN/C(O)=C/OC	1.81 ± 0.03	0.10 ± 0.03
C/C=N/CNC.N=C(O)CO	4.48 ± 0.03	-0.67 ± 0.03
C=CO/C(Cl)=C/C
C#C.CCC(=O)Cl	2.31 ± 0.02	0.45 ± 0.02
CC#CCl.CC=O	2.92 ± 0.02	1.06 ± 0.02
N#CC(F)(CF)NS
FCC1(F)[C]NSN1	2.11 ± 0.03	1.49 ± 0.02
F.N#C/C(CF)=N\S	2.22 ± 0.02	0.28 ± 0.02
F.N#C/C(CF)=N/S	2.42 ± 0.02	0.38 ± 0.02
FC/C(F)=N/S.[C-]#[NH+]	2.59 ± 0.03	1.28 ± 0.02
N=C=C(F)CF.N=S	2.85 ± 0.03	2.88 ± 0.09
N#CNC(F)(S)CF	4.10 ± 0.02	-0.32 ± 0.02
CF.N#C/C(F)=N/S	4.89 ± 0.02	0.79 ± 0.02
CC(N=C=S)NO
C/C=[NH+]/[O-].N=C=S	0.81 ± 0.02	0.93 ± 0.02
CC1N=C(S)ON1	2.13 ± 0.02	0.03 ± 0.02
CC(=N)N=C=S.O	2.77 ± 0.02	-1.30 ± 0.02
CNC(O)N=C=S	3.81 ± 0.02	-1.24 ± 0.02
CCC(O)C(C)(O)O
CCC(O)C(C)=O.O	2.07 ± 0.01	0.40 ± 0.01
C=C(O)C(O)CC.O	2.79 ± 0.01	0.96 ± 0.01
CC/C(O)=C(\C)O.O	2.92 ± 0.01	0.85 ± 0.01
C.CCC(O)C(=O)O	3.69 ± 0.02	-0.03 ± 0.01
CC(=O)O.CCCO	3.76 ± 0.01	0.20 ± 0.01
CC.CC(O)(O)C=O	3.93 ± 0.01	0.81 ± 0.01
CCC(O)(C(=O)S)C(C)C
CCC(O)(C(O)=S)C(C)C	1.44 ± 0.03	0.11 ± 0.03
CCC(=O)C(C)C.S.[C-]#[O+]	2.01 ± 0.03	0.79 ± 0.03
CCC(C(=O)S)=C(C)C.O	3.17 ± 0.03	0.64 ± 0.03
CC.CC(C)C(=O)C(=O)S	3.79 ± 0.03	0.58 ± 0.03